[1,2] hydrogen shift, calculated (gas phase, no zero-point energy; closed-shell steps only; machine-learned potential)

barrier, reaction energy in kJ/mol
[BH3-]N=C=[NH2+] → BN[C]N: 150 ± 1, -28 ± 1
OCN=[N+]=NCB(O)O → O/C=[NH+]\N=N\CB(O)O: 195 ± 3, -126 ± 3
CCPC#CC#CO → CC[PH]#CC#CC=O: 243 ± 2, 81 ± 2
CC(Cl)C1=CNO1 → C[C@@H](Cl)[C@H]1[C]NO1: 255 ± 2, 116 ± 2
CN/N=C1\C=NCC(Cl)=C1F → CN[N-]C1=C(F)C(Cl)C=[N+]=C1: 266 ± 3, 165 ± 9
OC1=C(Cl)NC1F → OC1C(Cl)=[NH+][C-]1F: 277 ± 2, 143 ± 2
O=c1ccs[nH]1 → O=C1C[C]SN1: 277 ± 2, 182 ± 2
CC/N=C(\C#N)CC → C/C=[NH+]\[C-](C#N)CC: 279 ± 2, 109 ± 2
O=c1ccs[nH]1 → [O-]C1=CC=[SH]#[N+]1: 287 ± 2, 176 ± 2
C#CC(C)N=C(Cl)Cl → C#C[C-](C)[NH+]=C(Cl)Cl: 297 ± 2, 133 ± 2
COC1=NN=C[C@@]12S[C][C@@](F)(OC)S2 → COC1=NN[C][C@@]12S[C][C@@](F)(OC)S2: 349 ± 4, 118 ± 4
Cc1cnc(=O)oc1 → Cc1[c-][nH+]c(=O)oc1: 349 ± 2, 134 ± 2